Isomers by computed energy, kcal/mol (electronic energies, gas phase; best shapes found; ±0.6 kcal/mol)

CC(=O)C(O)C(C)=O < CC(=O)/C(O)=C(/C)O < CC(=O)O/C(C)=C/O < C=C(O)C(O)C(C)=O < CC(=O)[C@H]1O[C@@]1(C)O < C=C1O[C@](C)(O)[C@H]1O
0, 2, 7, 10, 17, 27

S[C@H]1CC[C@H](Cl)C1 < CC(Cl)CCC=S ≈ CCC(Cl)CC=S
0, 11, 11

CC[C@H]1COCC[C@H]1O < CCOCC(C=O)CC < CCCCOCCC=O ≈ C=C[C@@H](O)[C@@H](CC)CO ≈ C=C(CC)C(O)CCO < CC[C@H]1C[OH+][CH-]C[C@H]1O
0, 11, 12, 12, 12, 77

C=C(C)C([SiH3])=C=CC=O < CC1=COCC=C=C1[SiH3] < CC1=COC2CC2=C1[SiH3] < C=C1COC2CC2=C1[SiH3] < CC1=C([SiH3])C2=CC2OC1 < CC1COC2=CC2=C1[SiH3] < CC1(C([SiH3])=C2C=C2)CO1
0, 17, 20, 23, 31, 42, 47

N#CC(O)C(=O)CCF < N#C/C(O)=C(\O)CCF < N#CC(O)/C(O)=C/CF < O=C(CCF)C1(O)C=N1
0, 4, 10, 31

O=C1CC[C@](O)([C@@H](O)CCl)O1 ≈ O=C(O)CCC(=O)C(O)CCl < O=C(O)CC/C(O)=C(\O)CCl < O=C(O)C/C=C(/O)C(O)CCl < O=C(O)CC[C@]1(O)O[C@H]1CCl < O=C(CC=C(O)O)C(O)CCl ≈ OC1=CC[C@](O)([C@@H](O)CCl)O1
0, 0, 12, 14, 18, 24, 24

CCN1CC(C)C(C)=N1 < CC/C=C(C)\N=N\CC < CCC/C=C(C)\N=N\C < C=C/C(C)=N\N(C)CC
0, 17, 19, 24

CC(C)CC(=O)C(O)CC(=O)O < CC(C)C[C@]1(O)OC(O)=C[C@H]1O ≈ CC(C)CC1=C(O)CC(O)(O)O1
0, 21, 21

CCC(CC(N)=O)NC < CN[C@H]1C[C@@H](N)O[C@H]1C < CN[C@@H](C)[C@H](C)OC=N < CN[C@@H](CC=N)[C@H](C)O < C/N=C\[C@H](C)O[C@@H](C)N
0, 17, 24, 28, 32

C=CC(O)C(=O)Cc1ccco1 < C=C[C@H]1O[C@@]2(CC=CO2)CC1=O < C=CC(O)/C(O)=C/c1ccco1 < C=C[C@H]1O[C@H]2C=C[C@H](CC1=O)O2
0, 2, 5, 67